Computed reactions and their energies (electronic energies, gas phase; products apart; closed-shell steps only; machine-learned potential, ±0.6 kcal/mol)

{
 "reactant": "C[Si](C)(C)N1C=CCC1",
 "reactions_kcal_mol": [
  {
   "product": "C[Si](C)(C)/N=C/C1CC1",
   "reaction_energy": 15.2,
   "type": "[1,3] shift of a group"
  },
  {
   "product": "C[Si](C)(C)[NH+]1C=C[CH-]C1",
   "reaction_energy": 52.9,
   "type": "hydrogen shift"
  },
  {
   "product": "C1=CN=CC1.C[SiH](C)C",
   "reaction_energy": 37.2
  }
 ]
}